Computed reactions, easiest found (gas phase, no zero-point energy; products apart; closed-shell steps only; from a machine-learned potential)

Reactions of C=CC(=C)CO/C(Cl)=N/N
- C=CC(=C)CN(N)C(=O)Cl: barrier 31.0 ± 0.7 kcal/mol   ΔE -19.6 ± 0.7 kcal/mol

Reactions of O=NCC1(NO)CC1
- [O-]N1CC/C(=[NH+]\O)C1: barrier 41.4 ± 0.6 kcal/mol   ΔE 14.4 ± 2.1 kcal/mol
- N=C(CCO)CN=O: barrier 57.9 ± 0.8 kcal/mol   ΔE -43.2 ± 0.6 kcal/mol
- O/N=C/C1(NO)CC1: barrier 59.4 ± 0.6 kcal/mol   ΔE -16.5 ± 0.6 kcal/mol
- CC/C(CN=O)=N/O: barrier 85.9 ± 0.6 kcal/mol   ΔE -21.2 ± 0.6 kcal/mol

Reactions of NC=C=C(S)C(Cl)Cl
- [NH3+]C=C=C([S-])C(Cl)Cl: barrier 33.6 ± 0.6 kcal/mol   ΔE 28.2 ± 0.6 kcal/mol
- N/C=C\C(=S)C(Cl)Cl: barrier 39.2 ± 0.6 kcal/mol   ΔE -22.0 ± 0.6 kcal/mol
- N=CC#CC(Cl)Cl.S: barrier 47.1 ± 0.6 kcal/mol   ΔE 24.6 ± 0.6 kcal/mol
- N=C/C=C(\S)C(Cl)Cl: barrier 49.4 ± 0.6 kcal/mol   ΔE -16.5 ± 0.6 kcal/mol
- N=C/C=C(/S)C(Cl)Cl: barrier 49.6 ± 0.6 kcal/mol   ΔE -15.6 ± 0.6 kcal/mol
- Cl.NC#C/C(S)=C\Cl: barrier 50.3 ± 0.6 kcal/mol   ΔE 16.7 ± 0.6 kcal/mol
- N/C=C(Cl)/C(S)=C/Cl: barrier 52.3 ± 0.7 kcal/mol   ΔE -22.7 ± 0.6 kcal/mol
- ClCCl.NC=C=C=S: barrier 87.4 ± 0.6 kcal/mol   ΔE 11.2 ± 0.6 kcal/mol

Reactions of N/C=C1/CCCS1
- C=CCC(=S)CN: barrier 73.8 ± 0.5 kcal/mol   ΔE 23.1 ± 0.5 kcal/mol